Calculated barriers (gas phase, electronic energies; relative to separate molecules; closed-shell steps only; from a machine-learned potential, ±3 kJ/mol)

**C=NCCF.CP1C=CON1**
- CP1C=CON1CNCCF: Ea = 178 kJ/mol  (addition)
- C=NCC[C@@H]1ONP(C)[C@@H]1F: Ea = 337 kJ/mol